Addition: 6 computed examples (gas phase, no zero-point energy; relative to separate molecules)

barrier, reaction energy in kJ/mol
C=CCCC(=O)O.C=CO | O=CCCCCCC(=O)O | 125 ± 2 | -136 ± 2
NO.O=C(O)CC(F)F | NOC(O)(O)CC(F)F | 165 ± 3 | -10 ± 3
Br.O=C(O)Cc1ccc(F)cc1 | O=C(O)C[C@H]1C=CC(F)=C[C@@H]1Br | 179 ± 4 | 49 ± 4
C=CN(C)C.CC(=O)CC(=O)O | CC(=O)CC(=O)OC(C)N(C)C | 25 ± 4 | -72 ± 4
CC(=O)CCC(=O)O.Oc1ccccc1 | CC(=O)CCC(O)(O)C1C=CC=CC1=O | 183 ± 3 | 78 ± 3
O=C(O)CB(O)O.[SiH4] | OB(O)CC(O)O[SiH3] | 193 ± 2 | -84 ± 2